Isomers by computed energy, kcal/mol (electronic energies, gas phase; best shapes found)

isomer,energy
CC(=O)[C@H]1C[C@@H]1N,0.0
C[C@H]1O[C@@]1(C)C=N,13.2 ± 0.5
C[C@@]1(O)C=C[C@@H]1N,15.0 ± 0.5
C=C1[C@H](O)C[C@@H]1N,16.6 ± 0.5
C=CO/C(C)=C/N,16.9 ± 0.5
C[C@]12N[C@H]1C[C@H]2O,24.5 ± 0.5
C[C@@]12O[C@@H]1C[C@@H]2N,25.1 ± 0.5
CC1=[O+][CH-]CC1N,46.2 ± 0.5

isomer,energy
C=CC(F)(C=C)CNC=S,0.0
C=C[C@@]1(F)CN[C@@H](S)C1=C,1.7 ± 0.7
C=C[C@@]1(F)C[NH2+][C@@H]([S-])C1=C,19.9 ± 0.7

isomer,energy
Cc1coc(C=C=O)c1,0.0
CC1=COC2=C1C(=O)C2,20.3 ± 0.4
CC1=C2C(=O)C=C2OC1,30.7 ± 0.4
CC1=CO[C@@H]2[C@H]3C(=O)[C@@]123,40.4 ± 0.4
C=C=COC1=CC(=O)C1,50.9 ± 0.4
CC1=COC2=CC(O)=C12,66.8 ± 0.4

isomer,energy
OC(Br)/C=C/c1ccco1,0.0
C#CCC(=O)/C=C/C(O)Br,32.6 ± 0.7
C#CCC(=O)C[C@@H]1O[C@H]1Br,47.4 ± 0.7
O[C@@H](Br)/C=C/[C@@H]1C=C=CO1,76.2 ± 0.7

isomer,energy
Nc1ccc([SiH2]Cl)cc1,0.0
N=C1C=CC([SiH2]Cl)C=C1,25.1 ± 0.6
N=C1C=CC([SiH2]Cl)=CC1,28.3 ± 0.6
NC1=C[C@@H]2C(=CC1)[Si@@H]2Cl,56.8 ± 0.7
NC1=C=CC([SiH2]Cl)=CC1,71.2 ± 0.7

isomer,energy
O=C1OC(C(F)(F)F)=CCC1O,0.0
O=CO/C(=C\C=C\O)C(F)(F)F,17.9 ± 0.8
O=C/C(O)=C\C=C(/O)C(F)(F)F,18.0 ± 0.8
O=CC(O)/C=C\C(=O)C(F)(F)F,22.0 ± 0.8
O=C[C@@H](O)[C@@H]1C=C(C(F)(F)F)O1,46.3 ± 0.8

isomer,energy
NCC(O)/C=C/C=O,0.0
O=CC[C@@H]1NC[C@@H]1O,10.8 ± 0.6
NC[C@@H]1O[C@H]1/C=C\O,16.7 ± 0.6
N[C@@H]1[C@H](O)[C@H]1/C=C\O,17.3 ± 0.6

isomer,energy
O=C(O)/C(O)=C/C=C/O,0.0
O=C(O)C1(O)C=CCO1,0.9 ± 0.4
O=C(O)C(=O)/C=C\CO,9.2 ± 0.4
O=C(O)C(=O)CC1CO1,20.7 ± 0.4
O=C(O)C(O)=C=CCO,26.1 ± 0.4

isomer,energy
CC1SCN1N=S,0.0
C=CSC/N=N/S,5.1 ± 0.5
C=CSC/N=N\S,6.9 ± 0.5
CC1SN=[N+]1C[S-],28.5 ± 0.6
CC([S-])[N+]1=NSC1,31.4 ± 0.6
C=[N+](N=S)C(C)[S-],35.6 ± 2.1

isomer,energy
C[C@@H]1N=CCC[C@H]1[C@@H](C)N,0.0
C[C@@H](N)[C@H]1CCC=N[C@@H]1C,0.6 ± 0.7
C/C=C(/CCC=N)C(C)N,16.3 ± 0.7